Easiest reactions found, calculated (gas phase, no zero-point energy; relative to the pair in contact; products in contact)

{"reactant": "C=C[O-].S=C=NCC1CC1", "reactions_kcal_mol": [{"product": "C=CO/C([S-])=N\\CC1CC1", "reaction_energy": -7, "barrier": 11, "error": 1, "type": "addition"}, {"product": "C=COCC1CC1.N#C[S-]", "reaction_energy": -15, "barrier": 23, "error": 1, "type": "substitution at carbon"}, {"product": "C=COCC([CH2-])CN=C=S", "reaction_energy": 35, "barrier": 72, "error": 1}, {"product": "C=COCC1CN=C([S-])C1", "reaction_energy": -24, "barrier": 73, "error": 2}, {"product": "C=COC(C[CH2-])CN=C=S", "reaction_energy": 41, "barrier": 74, "error": 2}, {"product": "C1=CC1.C=C[O-].CN=C=S", "reaction_energy": 51, "barrier": 80, "error": 1}]}

---

{"reactant": "S=C=NCCl.[BH4-]", "reactions_kcal_mol": [{"product": "B.[S-]/C=N/CCl", "reaction_energy": 0, "barrier": 8, "error": 1, "type": "hydrogen transfer between molecules"}, {"product": "CN=C=S.[BH3-]Cl", "reaction_energy": -47, "barrier": 18, "error": 1}]}

---

{"reactant": "NCCN=C=S.[NH4+]", "reactions_kcal_mol": [{"product": "N.[NH3+]CCN=C=S", "reaction_energy": 1, "barrier": 3, "error": 1, "type": "hydrogen transfer between molecules"}]}

---

{"reactant": "C=C[O-].CC(=O)CCN=C=S", "reactions_kcal_mol": [{"product": "C=CO/C([S-])=N\\CCC(C)=O", "reaction_energy": -8, "barrier": 8, "error": 1, "type": "addition"}, {"product": "C/C([O-])=C/CN=C=S.C=CO", "reaction_energy": 5, "barrier": 11, "error": 1, "type": "hydrogen transfer between molecules"}, {"product": "C=C([O-])CCN=C=S.C=CO", "reaction_energy": 12, "barrier": 17, "error": 1, "type": "hydrogen transfer between molecules"}, {"product": "C=COCCC(C)=O.N#C[S-]", "reaction_energy": -22, "barrier": 23, "error": 1, "type": "substitution at carbon"}]}

---

{"reactant": "CCCN=C=S.C[O-]", "reactions_kcal_mol": [{"product": "CC/C=N\\[C-]=S.CO", "reaction_energy": 1, "barrier": 3, "error": 1, "type": "hydrogen transfer between molecules"}, {"product": "CCC/N=C(/[S-])OC", "reaction_energy": -26, "barrier": 5, "error": 1, "type": "addition"}, {"product": "CCCOC.N#C[S-]", "reaction_energy": -40, "barrier": 13, "error": 1, "type": "substitution at carbon"}, {"product": "C=C.C=N[C-]=S.CO", "reaction_energy": 22, "barrier": 43, "error": 1, "type": "loss of ethylene"}]}

---

{"reactant": "C=C[O-].CN=C=S", "reactions_kcal_mol": [{"product": "C=CO/C([S-])=N\\C", "reaction_energy": -8, "barrier": 9, "error": 1, "type": "addition"}, {"product": "C=COC.N#C[S-]", "reaction_energy": -21, "barrier": 17, "error": 1, "type": "substitution at carbon"}]}

---

{"reactant": "C[O-].FC(F)(F)c1ccc(CN=C=S)cc1", "reactions_kcal_mol": [{"product": "CO/C([S-])=N\\Cc1ccc(C(F)(F)F)cc1", "reaction_energy": -28, "barrier": 8, "error": 1, "type": "addition"}, {"product": "COCc1ccc(C(F)(F)F)cc1.N#C[S-]", "reaction_energy": -41, "barrier": 12, "error": 1, "type": "substitution at carbon"}]}

---

{"reactant": "C=[N+]([O-])[O-].C[Si](C)(C)CCCl", "reactions_kcal_mol": [{"product": "C=[N+]([O-])OCC[Si](C)(C)C.[Cl-]", "reaction_energy": -9, "barrier": 17, "error": 1, "type": "substitution at carbon"}, {"product": "C=C[Si](C)(C)C.C=[N+]([O-])O.[Cl-]", "reaction_energy": 6, "barrier": 23, "error": 1, "type": "loss of chloride"}, {"product": "C=C[Si](C)(C)C.C[N+](=O)[O-].[Cl-]", "reaction_energy": -14, "barrier": 29, "error": 1, "type": "loss of chloride"}, {"product": "C=C.C[Si](C)(C)C[N+](=O)[O-].[Cl-]", "reaction_energy": -17, "barrier": 30, "error": 1, "type": "loss of chloride"}, {"product": "C=C.C=[N+]([O-])O[Si](C)(C)C.[Cl-]", "reaction_energy": -18, "barrier": 31, "error": 1, "type": "loss of chloride"}, {"product": "C[Si](C)(C)CCC[N+](=O)[O-].[Cl-]", "reaction_energy": -37, "barrier": 40, "error": 1, "type": "substitution at carbon"}]}

---

{"reactant": "FC(F)CN=C=S.[Cl-]", "reactions_kcal_mol": [{"product": "FC(F)CCl.N#C[S-]", "reaction_energy": -2, "barrier": 29, "error": 1, "type": "substitution at carbon"}, {"product": "FC(F)C(Cl)/N=C/[S-]", "reaction_energy": 17, "barrier": 73, "error": 1, "type": "addition"}]}

---

{"reactant": "CC(C)CN=C=S.[Br-]", "reactions_kcal_mol": [{"product": "CC(C)CBr.N#C[S-]", "reaction_energy": 6, "barrier": 28, "error": 1, "type": "substitution at carbon"}, {"product": "C=C(C)C.N=C=S.[Br-]", "reaction_energy": 5, "barrier": 52, "error": 1}, {"product": "N#CSBr.[CH2-]C(C)C", "reaction_energy": 60, "barrier": 62, "error": 2}, {"product": "CC(C)C1NC1=S.[Br-]", "reaction_energy": 28, "barrier": 62, "error": 1}, {"product": "C=N[C-]=S.CC(C)Br", "reaction_energy": 63, "barrier": 74, "error": 1, "type": "substitution at carbon"}]}

---

{"reactant": "CN=C=S.[Br-]", "reactions_kcal_mol": [{"product": "CBr.N#C[S-]", "reaction_energy": 7, "barrier": 23, "error": 1, "type": "substitution at carbon"}, {"product": "[S-]/C=N/CBr", "reaction_energy": 31, "barrier": 72, "error": 1, "type": "addition"}]}

---

{"reactant": "C=CCCN=C=S.[OH-]", "reactions_kcal_mol": [{"product": "C=CCC/N=C(\\O)[S-]", "reaction_energy": -30, "barrier": 5, "error": 1, "type": "addition"}, {"product": "[CH2-]C(O)CCN=C=S", "reaction_energy": 12, "barrier": 18, "error": 1, "type": "addition"}]}